Easiest reactions found, calculated (gas phase, electronic energies; reactants and products apart; closed-shell steps only; machine-learned potential)

**CCSN(CC)C(C)O**
→ CC=O.CCNSCC: energy change +59 ± 3 kJ/mol; activation energy 182 ± 3 kJ/mol
→ C=C.CCSNC(C)O: energy change +90 ± 3 kJ/mol; activation energy 335 ± 3 kJ/mol
→ C.CCSN(C=O)CC: energy change -16 ± 3 kJ/mol; activation energy 338 ± 3 kJ/mol
→ C/C=N/SCC.CCO: energy change +69 ± 3 kJ/mol; activation energy 356 ± 3 kJ/mol

* * *

**CCC(=N)CS.NC(=S)/C=C/Cl**
→ CCC(N)(CS)SC(N)=C=CCl: energy change +57 ± 4 kJ/mol; activation energy 131 ± 4 kJ/mol
→ CCC(=N)CSC(N)(S)/C=C/Cl: energy change +2 ± 4 kJ/mol; activation energy 134 ± 4 kJ/mol
→ CC/C(=C/S)NC(CCl)C(N)=S: energy change -81 ± 4 kJ/mol; activation energy 164 ± 4 kJ/mol
→ CCC(=N)CSS/C(N)=C/CCl: energy change -67 ± 4 kJ/mol; activation energy 207 ± 9 kJ/mol
→ CCC(=N)CSC(Cl)CC(N)=S: energy change -89 ± 4 kJ/mol; activation energy 215 ± 9 kJ/mol
→ N=C(CS)CCC(Cl)/C=C(/N)S: energy change -36 ± 4 kJ/mol; activation energy 235 ± 4 kJ/mol

* * *

**CN1N=C[C@H](N)[C@@H]1F**
→ CN1N=C[C@@H]2N[C@@H]21.F: energy change +118 ± 2 kJ/mol; activation energy 169 ± 2 kJ/mol
→ C[NH+]1[N-]C=C(N)C1F: energy change +151 ± 2 kJ/mol; activation energy 251 ± 2 kJ/mol
→ CN1[N-]CC(=[NH2+])C1F: energy change +198 ± 9 kJ/mol; activation energy 257 ± 3 kJ/mol
→ CN1N[C][C@H](N)[C@@H]1F: energy change +163 ± 2 kJ/mol; activation energy 319 ± 2 kJ/mol
→ CN1N[C@@H]2N[C@@H]2[C@@H]1F: energy change +126 ± 2 kJ/mol; activation energy 364 ± 3 kJ/mol

* * *

**C=CNC/N=C\OC**
→ C=NC(CC=N)OC: energy change +5 ± 2 kJ/mol; activation energy 159 ± 2 kJ/mol
→ COC1CC=NCN1: energy change -59 ± 2 kJ/mol; activation energy 221 ± 3 kJ/mol

* * *

**CNC(N)(N)C(=O)O**
→ CN.N=C(N)C(=O)O: energy change +37 ± 2 kJ/mol; activation energy 227 ± 2 kJ/mol

* * *

**C=CC(N)(N)C(C)=O**
→ C=CC(=N)C(C)=O.N: energy change +48 ± 2 kJ/mol; activation energy 229 ± 2 kJ/mol
→ C=C=O.CC=C(N)N: energy change +86 ± 2 kJ/mol; activation energy 271 ± 2 kJ/mol
→ C=CC(N)(N)C(=C)O: energy change +43 ± 2 kJ/mol; activation energy 298 ± 2 kJ/mol

* * *

**B/C(C)=C1/POCC12C=C2C**
→ B/C(C)=C1/POCC1C=C=C: energy change -63 ± 3 kJ/mol; activation energy 245 ± 9 kJ/mol

* * *

**CN1BC1C#N.NC(O)=C=C=S**
→ CN1BC1C(=N)C(=C=S)C(N)=O: energy change -126 ± 4 kJ/mol; activation energy 14 ± 4 kJ/mol
→ CN1BC1C(=N)C(=C=S)C(=N)O: energy change -67 ± 4 kJ/mol; activation energy 137 ± 4 kJ/mol
→ CN1B([C@](N)(O)C#CS)[C@@H]1C#N: energy change +6 ± 4 kJ/mol; activation energy 239 ± 4 kJ/mol